Computed reactions and their energies (gas phase, electronic energies; products apart; closed-shell steps only; ±0.5 kcal/mol)

**CC[C@@](S)(CON)[C@@H](C)S**
1. CCC(=S)C(C)S.CON; ΔE = 19.3 kcal/mol

* * *

**C[C@@H]1O[C@@H](C)/C(=C/O)C1=S**
1. C[C@@H]1O[C@@H](C)C(C=O)=C1S; ΔE = 2.9 kcal/mol  ([1,5] hydrogen shift)

* * *

**C/C=N\[C@@]12CCO[C@@H]1S2**
1. C=C/N=C1/CCOC1S; ΔE = 4.8 kcal/mol

* * *

**FC1BNCCO1**
1. F[BH-]1C=[O+]CCN1; ΔE = 11.3 kcal/mol  ([1,2] shift of a group)
2. FC1[BH2-][NH+]=CCO1; ΔE = 23.9 kcal/mol  (hydrogen shift)
3. FCB1NCCO1; ΔE = -36.3 kcal/mol
4. O=CCNBCF; ΔE = 1.7 kcal/mol
5. O=CBNCCF; ΔE = 6.1 kcal/mol
6. C=CNBC(O)F; ΔE = 2.1 kcal/mol
7. C[C@@H]1NB[C@@H](F)O1; ΔE = -8.0 kcal/mol